Easiest reactions found, calculated (electronic energies, gas phase; products apart; machine-learned potential, ±2 kJ/mol)

reaction, barrier, reaction energy (kJ/mol)
C=NC1C=C1ON -> NOC1=CC=NC1 | 112 | -245
C=NC1C=C1ON -> NOC1=CCN=C1 | 120 | -244
C=NC1C=C1ON -> C#N.NOC1=CC1 | 185 | 28
C=NC1C=C1ON -> C#N.NOC1C=C1 | 200 | 8